Calculated start, saddle point and product (gas phase, no zero-point energy; ±2 kJ/mol)

CCC=C=C1CCC1C → CC/C=C/C1=CCC1C ([1,3] hydrogen shift)

23
reactant, positions in Å
C -2.9 -1.9 1.4
C -2.8 -0.5 0.8
C -1.8 -0.5 -0.4
C -0.7 0.2 -0.4
C 0.4 0.9 -0.4
C 0.9 2.2 -1.0
C 2.3 1.6 -1.0
C 1.9 0.5 0.0
C 2.4 -0.9 -0.2
H -3.6 -1.9 2.2
H -3.2 -2.7 0.7
H -1.9 -2.2 1.8
H -3.7 -0.2 0.4
H -2.5 0.2 1.5
H -2.0 -1.2 -1.2
H 0.8 3.0 -0.2
H 0.5 2.5 -1.9
H 2.6 1.2 -1.9
H 3.1 2.3 -0.6
H 2.1 0.8 1.0
H 2.2 -1.2 -1.3
H 1.8 -1.6 0.4
H 3.4 -1.0 -0.0

23
transition state, 349 kJ/mol above the reactant
C -3.4 -1.6 1.0
C -2.8 -0.4 0.3
C -1.4 -0.5 0.0
C -0.5 0.5 0.3
C 0.8 0.8 0.3
C 1.0 2.1 -0.3
C 2.3 1.6 -0.9
C 2.3 0.3 0.1
C 2.5 -1.1 -0.5
H -4.4 -1.5 1.2
H -3.2 -2.5 0.5
H -2.9 -1.7 2.0
H -3.4 -0.3 -0.7
H -3.0 0.5 0.9
H -1.0 -1.4 -0.5
H 0.9 3.0 0.2
H -0.5 1.9 -0.4
H 2.2 1.3 -1.9
H 3.2 2.2 -0.8
H 2.9 0.5 0.9
H 1.8 -1.2 -1.4
H 2.2 -1.8 0.2
H 3.5 -1.2 -0.8

23
product, -56 kJ/mol relative to the reactant
C -2.5 -1.5 2.3
C -2.5 -0.8 1.0
C -1.2 -0.5 0.4
C -0.8 0.8 0.2
C 0.6 1.1 -0.3
C 1.2 2.2 -0.6
C 2.5 1.5 -1.0
C 1.7 0.2 -0.7
C 1.6 -0.7 -1.9
H -3.4 -1.8 2.7
H -1.9 -2.4 2.3
H -2.0 -0.8 3.1
H -3.0 -1.5 0.3
H -3.1 0.1 1.0
H -0.5 -1.3 0.3
H 1.0 3.3 -0.5
H -1.4 1.6 0.3
H 2.8 1.7 -2.0
H 3.4 1.7 -0.3
H 2.2 -0.4 0.1
H 1.1 -0.1 -2.8
H 0.9 -1.5 -1.7
H 2.5 -1.1 -2.2

Changing bonds at start, saddle and product (Å; atoms numbered as listed): C6-H17 1.09, 1.50, 2.88; C4-H17 2.98, 1.57, 1.09


SCN1CN[SiH](S)O1 → [S-]C[NH+]1CN[SiH](S)O1 ([1,3] hydrogen shift)

16
reactant, positions in Å
S -0.9 3.0 0.3
C -0.8 1.2 0.7
N 0.6 0.8 0.6
C 1.1 0.6 -0.8
N 0.6 -0.6 -1.3
Si 0.3 -1.7 -0.0
S -1.7 -2.4 -0.2
O 0.6 -0.6 1.2
H -0.2 3.4 1.3
H -1.1 1.0 1.7
H -1.4 0.7 0.0
H 2.2 0.6 -0.7
H 0.8 1.5 -1.3
H 0.1 -0.6 -2.2
H 1.2 -2.8 0.2
H -1.4 -3.6 0.5

16
transition state, 128 kJ/mol above the reactant
S -0.7 3.1 0.6
C -1.1 1.3 0.5
N 0.3 0.9 0.6
C 0.9 0.7 -0.8
N 0.6 -0.6 -1.2
Si 0.4 -1.6 0.1
S -1.4 -2.6 0.0
O 0.6 -0.3 1.2
H 0.6 2.1 1.0
H -1.6 1.0 1.4
H -1.6 1.0 -0.4
H 2.0 0.9 -0.7
H 0.5 1.5 -1.4
H 0.1 -0.7 -2.1
H 1.4 -2.6 0.5
H -1.0 -3.6 0.7

16
product, 82 kJ/mol relative to the reactant
S -1.0 3.1 0.2
C -1.1 1.4 0.6
N 0.3 0.9 0.6
C 1.0 0.8 -0.8
N 0.6 -0.5 -1.3
Si 0.4 -1.6 0.0
S -1.5 -2.6 -0.1
O 0.5 -0.4 1.2
H 0.8 1.6 1.2
H -1.5 1.2 1.6
H -1.6 0.8 -0.1
H 2.0 0.9 -0.6
H 0.5 1.6 -1.3
H 0.0 -0.5 -2.1
H 1.4 -2.6 0.4
H -1.0 -3.7 0.5

Changing bonds at start, saddle and product (Å; atoms numbered as listed): S1-H9 1.34, 1.71, 2.57; N3-H9 2.82, 1.27, 1.02


[BH3-]N(C#[O+])CC=O → BN(C=O)CC=O ([1,3] hydrogen shift)

13
reactant, positions in Å
C 0.1 -0.8 -0.8
N -0.3 0.5 -0.3
C -0.1 1.6 -0.9
O 0.1 2.6 -1.4
C 1.3 -1.3 0.0
O 1.7 -2.5 -0.1
H -0.7 -1.4 -0.7
H 0.5 -0.7 -1.8
H 1.7 -0.7 0.8
B -1.1 0.7 1.1
H -0.4 0.2 1.9
H -1.3 1.8 1.3
H -2.1 0.0 0.9

13
transition state, 35 kJ/mol above the reactant
C 0.2 -0.9 -0.9
N -0.4 0.3 -0.2
C -0.3 1.5 -0.5
O -0.1 2.5 -1.1
C 1.3 -1.4 -0.1
O 1.7 -2.6 -0.3
H -0.6 -1.6 -1.0
H 0.5 -0.6 -1.9
H 1.8 -0.8 0.6
B -1.1 0.7 1.1
H -0.5 0.5 2.1
H -1.1 1.9 0.8
H -2.3 0.3 1.1

13
product, -164 kJ/mol relative to the reactant
C -0.2 -0.7 -0.7
N -0.5 0.3 0.2
C 0.1 1.6 -0.1
O 0.8 1.8 -1.0
C 1.3 -1.1 -0.7
O 1.8 -1.9 -1.5
H -0.7 -1.6 -0.5
H -0.4 -0.4 -1.7
H 1.9 -0.6 0.1
B -1.3 0.1 1.4
H -1.5 1.1 2.1
H -0.2 2.3 0.6
H -1.7 -0.9 1.6

Bond lengths, start to saddle to product (Å; atoms in order): B10-H12 1.20, 1.30, 2.55; C3-H12 2.52, 1.61, 1.10